Calculated reaction path (electronic energies, gas phase; ±0.6 kcal/mol)

CC(C=S)C(=O)S → C/C=C/S.O=C=S

13
reactant, positions in Å
C 1.207 -0.837 0.517
C 0.165 0.026 -0.185
C -0.138 1.256 0.623
S -0.133 2.769 0.064
C -1.137 -0.766 -0.368
O -1.378 -1.780 0.230
S -2.319 -0.115 -1.524
H 1.407 -1.733 -0.066
H 2.133 -0.277 0.634
H 0.852 -1.149 1.497
H 0.511 0.340 -1.168
H -0.378 1.062 1.668
H -1.625 0.986 -1.843

13
transition state, 26.2 kcal/mol above the reactant
C -0.272 1.129 1.118
C -0.343 -0.087 0.227
C 0.507 -1.163 0.545
S 0.458 -2.654 -0.210
C 0.194 0.465 -1.457
O 0.604 1.579 -1.410
S -0.155 -0.665 -2.649
H -0.718 0.908 2.087
H -0.805 1.963 0.672
H 0.761 1.438 1.266
H -1.340 -0.376 -0.087
H 1.316 -0.997 1.251
H -0.140 -2.010 -1.409

13
product, -9.7 kcal/mol relative to the reactant
C -0.343 1.040 1.357
C -0.424 -0.255 0.613
C 0.555 -1.160 0.604
S 0.573 -2.705 -0.226
C 0.434 0.934 -2.409
O 0.805 1.833 -1.782
S -0.067 -0.270 -3.266
H -1.155 1.125 2.079
H -0.421 1.888 0.675
H 0.602 1.124 1.892
H -1.336 -0.457 0.060
H 1.475 -0.983 1.151
H -0.628 -2.584 -0.802

Bond lengths, start to saddle to product (Å; atoms in order): C2–C5 1.53, 1.85, 3.36; S7–H13 1.34, 1.83, 3.43; S4–H13 3.01, 1.49, 1.34


CN/C(=C\C=O)[SiH2]P → C/N=C(/C=C\O)[SiH2]P ([1,5] hydrogen shift)

18
reactant, positions in Å
C 0.656 2.034 -0.338
N 0.480 0.921 0.565
C -0.283 -0.158 0.321
C -0.507 -1.114 1.292
C 0.033 -1.016 2.616
O 0.739 -0.089 3.024
Si -1.018 -0.497 -1.380
P 0.475 -1.226 -2.891
H 0.682 1.692 -1.371
H -0.142 2.771 -0.240
H 1.606 2.518 -0.123
H 0.822 0.985 1.521
H -1.116 -1.973 1.056
H -0.215 -1.840 3.303
H -1.677 0.707 -1.925
H -2.012 -1.568 -1.194
H 1.425 -0.215 -2.618
H 1.056 -2.140 -1.982

18
transition state, 8.8 kcal/mol above the reactant
C 0.823 1.948 -0.623
N 0.079 1.235 0.393
C -0.401 0.030 0.201
C -1.142 -0.557 1.270
C -1.315 0.155 2.439
O -0.838 1.342 2.614
Si -0.171 -0.981 -1.385
P 1.972 -1.651 -1.511
H 0.151 2.546 -1.239
H 1.529 2.620 -0.140
H 1.385 1.275 -1.271
H -0.299 1.554 1.592
H -1.567 -1.542 1.170
H -1.876 -0.269 3.271
H -1.130 -2.097 -1.320
H -0.457 -0.151 -2.572
H 1.704 -2.604 -2.521
H 1.828 -2.584 -0.459

18
product, 6.3 kcal/mol relative to the reactant
C 0.775 1.961 -0.741
N 0.009 1.295 0.290
C -0.420 0.083 0.124
C -1.162 -0.542 1.206
C -1.384 0.083 2.389
O -0.972 1.308 2.677
Si -0.096 -1.012 -1.401
P 2.082 -1.571 -1.386
H 0.266 2.881 -1.022
H 1.750 2.233 -0.338
H 0.926 1.360 -1.640
H -0.504 1.629 1.854
H -1.546 -1.541 1.077
H -1.922 -0.400 3.195
H -0.993 -2.178 -1.291
H -0.388 -0.306 -2.663
H 1.902 -2.696 -2.224
H 1.953 -2.320 -0.194

Bond lengths, start to saddle to product (Å; atoms in order): N2–H12 1.02, 1.30, 1.68; O6–H12 1.85, 1.17, 1.00


CC(O)N(S)CON → CC=O.NOCNS (loss of acetaldehyde)

18
reactant, positions in Å
C -1.209 1.838 -1.060
C -0.607 0.463 -1.237
O 0.784 0.648 -1.409
N -0.928 -0.414 -0.109
S -1.455 -1.983 -0.437
C -0.154 -0.256 1.078
O 1.083 -0.965 0.913
N 1.786 -0.901 2.158
H -0.917 2.472 -1.894
H -0.848 2.296 -0.140
H -2.294 1.768 -1.021
H -1.040 -0.025 -2.112
H 1.229 -0.175 -1.191
H -0.289 -2.613 -0.684
H 0.061 0.800 1.239
H -0.681 -0.674 1.934
H 2.671 -0.464 1.924
H 1.994 -1.871 2.372

18
transition state, 47.2 kcal/mol above the reactant
C -1.318 1.811 -0.620
C -0.604 0.809 -1.497
O 0.592 1.155 -1.994
N -0.061 -0.480 -0.712
S -0.984 -1.932 -1.009
C 0.258 -0.248 0.689
O 1.129 -1.290 1.066
N 1.434 -1.090 2.453
H -1.682 2.605 -1.270
H -0.638 2.260 0.101
H -2.174 1.370 -0.108
H -1.312 0.360 -2.214
H 0.813 -0.093 -1.435
H -0.053 -2.765 -0.531
H 0.764 0.716 0.754
H -0.645 -0.261 1.300
H 2.444 -0.998 2.468
H 1.222 -1.986 2.878

18
product, 8.0 kcal/mol relative to the reactant
C -1.366 2.312 -0.806
C -0.528 1.660 -1.858
O 0.679 1.605 -1.830
N -0.331 -1.064 -0.523
S -1.071 -2.592 -0.570
C 0.172 -0.638 0.741
O 1.265 -1.475 1.118
N 1.683 -1.063 2.425
H -2.012 3.061 -1.264
H -0.741 2.770 -0.046
H -2.012 1.555 -0.358
H -1.084 1.206 -2.696
H 0.353 -0.949 -1.258
H -0.058 -3.382 -0.171
H 0.523 0.392 0.655
H -0.615 -0.714 1.491
H 2.661 -0.821 2.307
H 1.669 -1.921 2.967

Changing bonds at start, saddle and product (Å; atoms numbered as listed): C2–N4 1.46, 1.60, 3.04; O3–H13 0.96, 1.38, 2.64; N4–H13 2.42, 1.20, 1.01